Computed barriers and reaction energies (gas phase, no zero-point energy; products apart; closed-shell steps only)

CC[C@@](C)(SC)[C@@H:1]([CH3:2])[Cl:3] → CCC(C)(SC)[CH:1]=[CH2:2].[ClH:3] (loss of hydrogen chloride): broken C1-Cl3, C2-H4; formed Cl3-H4; barrier 56 ± 1 kcal/mol, reaction energy 20 ± 1 kcal/mol

CC[C@:1](SC)([CH3:2])[C@@H:3](C)[Cl:4] → CC[C:1](SC)([CH:3](C)[CH3:2])[Cl:4] (rearrangement): broken C1-C2, C3-Cl4; formed C1-Cl4, C2-C3; barrier 63 ± 1 kcal/mol, reaction energy 0 ± 1 kcal/mol

CC[C@:1](C)([C@@H](C)Cl)[S:2][CH3:3] → CC[C@H:1](C)[C@@H](C)Cl.[S:2]=[CH2:3] (fragmentation): broken C1-S2, C3-H4; formed C1-H4; barrier 71 ± 2 kcal/mol, reaction energy 26 ± 1 kcal/mol


CN1CCC(=[S:1])[CH:2]1[CH2:3][OH:4] → CN1CCC([SH:1])=[CH:2]1.[CH2:3]=[O:4] (loss of formaldehyde): broken C2-C3, O4-H5; formed S1-H5; barrier 38 ± 1 kcal/mol, reaction energy 23 ± 1 kcal/mol

C[N:1]1C[CH2:2]C(=S)C1CO → C[NH+:1]1C[CH:2]=C([S-])C1CO (hydrogen shift): broken C2-H3; formed N1-H3; barrier 57 ± 1 kcal/mol, reaction energy 17 ± 1 kcal/mol

C[N:1]1CC[C:2](=S)C1[CH2:3]O → C[NH+:1]1CC[C:2]2([S-])C1[CH:3]2O (rearrangement): broken C3-H4; formed N1-H4, C2-C3; barrier 70 ± 1 kcal/mol, reaction energy 43 ± 1 kcal/mol

CN1CC[C:1](=[S:2])C1C[OH:3] → CN1CC[C@@H:1]2[C@@H]1C[O:3][S:2]2 (rearrangement): broken O3-H4; formed C1-H4, S2-O3; barrier 84 ± 2 kcal/mol, reaction energy 20 ± 1 kcal/mol


CC(C)O[CH:1]([SH:2])[O:3]C#[C:4]Cl → CC(C)O[CH:1]=[S:2].Cl[CH:4]=C=[O:3] (fragmentation): broken C1-O3, S2-H5; formed C4-H5; barrier 17 ± 1 kcal/mol, reaction energy -29 ± 1 kcal/mol

CC(C)O[CH:1]([SH:2])[O:3]C#CCl → CC(C)O[CH:1]=[S:2].ClC#C[OH:3] (fragmentation): broken C1-O3, S2-H4; formed O3-H4; barrier 26 ± 1 kcal/mol, reaction energy 3 ± 1 kcal/mol

CC(C)OC(O[C:2]#[C:3]Cl)[SH:1] → CC(C)OC1O[CH:2]2[S+:1]1[C-:3]2Cl (rearrangement): broken S1-H4; formed S1-C2, S1-C3, C2-H4; barrier 46 ± 2 kcal/mol, reaction energy 15 ± 1 kcal/mol


CC1(C)C[CH2:3][SiH:2]([CH3:1])C1(C)C → CC(C)(C[CH3:3])C(C)(C)[SiH:2]=[CH2:1] (rearrangement): broken C1-H4, Si2-C3; formed C3-H4; barrier 89 ± 1 kcal/mol, reaction energy 47 ± 1 kcal/mol

CC1(C)CC[SiH:2]([CH3:1])[C:3]1(C)C → CC(C)(CC[SiH:2]=[CH2:1])[CH:3](C)C (rearrangement): broken C1-H4, Si2-C3; formed C3-H4; barrier 91 ± 1 kcal/mol, reaction energy 43 ± 1 kcal/mol

C[SiH:1]1CC[C:2](C)(C)[C:3]1(C)C → C[Si:1]1([CH:3](C)C)CC[C:2]1(C)C (rearrangement): broken Si1-H4, C2-C3; formed Si1-C2, C3-H4; barrier 103 ± 2 kcal/mol, reaction energy 9 ± 1 kcal/mol

C[SiH]1C[CH2:1][C:2](C)(C)[C:3]1(C)C → C[SiH](C[CH:1]=[C:2](C)C)[CH:3](C)C (rearrangement): broken C1-H4, C2-C3; formed C3-H4; barrier 108 ± 1 kcal/mol, reaction energy 11 ± 1 kcal/mol

C[SiH]1C[CH2:1][C:2](C)([CH3:3])C1(C)C → C[SiH](C[CH3:1])C(C)(C)[C:2](C)=[CH2:3] (rearrangement): broken C1-C2, C3-H4; formed C1-H4; barrier 108 ± 1 kcal/mol, reaction energy 15 ± 1 kcal/mol


CO[C:3](C[PH:1][Si:2](C)(C)C)=[O:4] → CO[C:3]1([O:4][Si:2](C)(C)C)C[PH:1]1 (rearrangement): broken P1-Si2; formed P1-C3, Si2-O4; barrier 35 ± 1 kcal/mol, reaction energy 10 ± 1 kcal/mol

COC([CH2:2][PH:1][Si](C)(C)C)=[O:3] → COC(=[CH2:2])[O:3][PH:1][Si](C)(C)C ([1,3] shift of a group): broken P1-C2; formed P1-O3; barrier 61 ± 1 kcal/mol, reaction energy 26 ± 1 kcal/mol

C[Si](C)(C)[PH:1][CH2:2][C:3](=O)[O:4]C → C[Si](C)(C)[PH:1][O:4]C.O=[C:3]=[CH2:2] (loss of ketene): broken P1-C2, C3-O4; formed P1-O4; barrier 69 ± 1 kcal/mol, reaction energy 39 ± 1 kcal/mol

COC(=O)C[PH:1][Si:2](C)(C)[CH3:3] → COC(=O)C[P:1]=[Si:2](C)C.[CH4:3] (loss of methane): broken P1-H4, Si2-C3; formed C3-H4; barrier 71 ± 1 kcal/mol, reaction energy 32 ± 1 kcal/mol

C[Si](C)(C)P[CH2:1][C:2](=O)[O:3]C → C[OH:3].C[Si](C)(C)P[CH:1]=[C:2]=O (loss of methanol): broken C1-H4, C2-O3; formed O3-H4; barrier 76 ± 1 kcal/mol, reaction energy 37 ± 1 kcal/mol

COC(=O)[CH2:2][PH:1][Si:3](C)(C)[CH3:4] → COC(=O)[CH2:2][Si:3](C)(C)[PH:1][CH3:4] (rearrangement): broken P1-C2, Si3-C4; formed P1-C4, C2-Si3; barrier 100 ± 1 kcal/mol, reaction energy -2 ± 1 kcal/mol


C[C:1]1=C[CH:2]([Cl:3])CCC1 → C[C:1]1([Cl:3])C=[CH:2]CCC1 ([1,3] shift of a group): broken C2-Cl3; formed C1-Cl3; barrier 45 ± 1 kcal/mol, reaction energy 1 ± 1 kcal/mol

C1=C([CH3:1])CCC[CH:2]1[Cl:3] → C1=[CH:2]CCCC1=[CH2:1].[ClH:3] (loss of hydrogen chloride): broken C1-H4, C2-Cl3; formed Cl3-H4; barrier 50 ± 1 kcal/mol, reaction energy 18 ± 1 kcal/mol

CC1=C[CH:1](Cl)[CH2:2][CH2:3][CH2:4]1 → CC(/C=[CH:1]/Cl)=[CH2:4].[CH2:2]=[CH2:3] (retro-[4+2] cycloaddition): broken C1-C2, C3-C4; barrier 71 ± 1 kcal/mol, reaction energy 48 ± 1 kcal/mol

C[C:1]1=C[CH:2](Cl)[CH2:3][CH2:4]C1 → C[CH:1](/C=[CH:2]\Cl)C[CH:4]=[CH2:3] (rearrangement): broken C2-C3, C4-H5; formed C1-H5; barrier 98 ± 1 kcal/mol, reaction energy 27 ± 1 kcal/mol